Loss of methylamine, calculated (gas phase, electronic energies; closed-shell steps only)

(barrier; kcal/mol)
NC/C(O)=C/C(=O)CB(O)O>>CN.O=C=CC(=O)CB(O)O  100.8 ± 0.8
CC(=O)OCC(=O)/C=C(\O)CN>>CC(=O)OCC(=O)C=C=O.CN  98.5 ± 0.8
CC(=O)/C=C(\O)CN>>CC(=O)C=C=O.CN  99.2 ± 0.6
NCC(=O)/C=C(\O)C=O>>CN.O=C=CC(=O)C=O  70.6 ± 0.7
NCPO>>CN.O=P  72.8 ± 0.3